Calculated reaction energies (gas phase, electronic energies; products apart; ±0.7 kcal/mol)

reactant: BC(CCS/C=C\C)NC
product: [BH3-]C(/C=[NH+]/C)CS/C=C\C
reaction energy: 4.9 kcal/mol

reactant: BC(CCS/C=C\C)NC
product: BC(CC)NC.C=CC=S
reaction energy: 19.6 kcal/mol